Calculated reactions, lowest barriers found (electronic energies, gas phase; products apart; closed-shell steps only; machine-learned potential)

{
 "reactant": "CN/C=C(\\Br)C(CO)CP",
 "reactions_kcal_mol": [
  {
   "product": "C=O.CNC/C(Br)=C\\CP",
   "reaction_energy": 27.0,
   "barrier": 51.3,
   "error": 0.7,
   "type": "loss of formaldehyde"
  },
  {
   "product": "C=P.CNC/C(Br)=C\\CO",
   "reaction_energy": 33.5,
   "barrier": 53.4,
   "error": 0.7
  },
  {
   "product": "CN[C@H]1OC[C@@H](CP)[C@@H]1Br",
   "reaction_energy": -8.6,
   "barrier": 53.7,
   "error": 0.7
  },
  {
   "product": "CN[C@H]1PC[C@H](CO)[C@@H]1Br",
   "reaction_energy": -16.0,
   "barrier": 53.8,
   "error": 2.2
  },
  {
   "product": "CN[C@H]1OC[C@H](CP)[C@@H]1Br",
   "reaction_energy": -7.9,
   "barrier": 55.1,
   "error": 0.7
  },
  {
   "product": "C=O.CNC/C(Br)=C/CP",
   "reaction_energy": 24.2,
   "barrier": 58.3,
   "error": 0.7,
   "type": "loss of formaldehyde"
  },
  {
   "product": "C=C(CP)/C(Br)=C/NC.O",
   "reaction_energy": 7.3,
   "barrier": 72.1,
   "error": 0.7,
   "type": "loss of water"
  },
  {
   "product": "C=O.CN/C=C(\\Br)CCP",
   "reaction_energy": 19.0,
   "barrier": 96.7,
   "error": 0.7,
   "type": "loss of formaldehyde"
  }
 ]
}
{
 "reactant": "CC/C=C1\\CCC1N",
 "reactions_kcal_mol": [
  {
   "product": "C/C=C\\C(=C/N)CC",
   "reaction_energy": -9.4,
   "barrier": 54.3,
   "error": 2.1
  },
  {
   "product": "CC/C=C\\CCC=N",
   "reaction_energy": -6.0,
   "barrier": 69.4,
   "error": 2.1
  }
 ]
}
{
 "reactant": "C=C=C=C(Cl)C(C)O",
 "reactions_kcal_mol": [
  {
   "product": "C=CC#CCl.CC=O",
   "reaction_energy": 14.2,
   "barrier": 48.1,
   "error": 0.6,
   "type": "loss of acetaldehyde"
  },
  {
   "product": "C=C=C[C@]1(Cl)O[C@@H]1C",
   "reaction_energy": 1.9,
   "barrier": 54.1,
   "error": 0.6
  },
  {
   "product": "C=CC#CCl.C=CO",
   "reaction_energy": 23.5,
   "barrier": 61.1,
   "error": 0.6
  },
  {
   "product": "CC#C/C(Cl)=C(\\C)O",
   "reaction_energy": -19.8,
   "barrier": 61.7,
   "error": 0.6,
   "type": "[1,5] hydrogen shift"
  },
  {
   "product": "CC#C[C@]1(Cl)O[C@@H]1C",
   "reaction_energy": 1.4,
   "barrier": 66.4,
   "error": 0.6
  },
  {
   "product": "C=C=C=C(Cl)C=C.O",
   "reaction_energy": 11.5,
   "barrier": 73.7,
   "error": 0.6,
   "type": "loss of water"
  },
  {
   "product": "C=C=C=CCl.CC=O",
   "reaction_energy": 17.4,
   "barrier": 83.1,
   "error": 0.6,
   "type": "loss of acetaldehyde"
  }
 ]
}
{
 "reactant": "C=C(S/C=C\\S)C(C)C",
 "reactions_kcal_mol": [
  {
   "product": "CC(C)[C@]1(C)S[C@H]1C=S",
   "reaction_energy": -7.6,
   "barrier": 31.8,
   "error": 0.7
  },
  {
   "product": "CC(C)[C@H]1C[C@H](C=S)S1",
   "reaction_energy": -4.5,
   "barrier": 50.8,
   "error": 2.1
  }
 ]
}
{
 "reactant": "N#CC1=C(F)OC1",
 "reactions_kcal_mol": [
  {
   "product": "C=C(C#N)C(=O)F",
   "reaction_energy": -35.6,
   "barrier": 23.1,
   "error": 0.5,
   "type": "ring opening"
  },
  {
   "product": "C=O.N#CC#CF",
   "reaction_energy": 42.5,
   "barrier": 70.7,
   "error": 0.5,
   "type": "retro-[2+2] cycloaddition"
  },
  {
   "product": "N#CC1[CH-][O+]=C1F",
   "reaction_energy": 50.0,
   "barrier": 73.7,
   "error": 0.5,
   "type": "[1,2] hydrogen shift"
  }
 ]
}
{
 "reactant": "CCC(C)(C=O)/C=N/C",
 "reactions_kcal_mol": [
  {
   "product": "C/N=C/C(C)=C/O.C=C",
   "reaction_energy": 29.6,
   "barrier": 57.3,
   "error": 0.6,
   "type": "loss of ethylene"
  },
  {
   "product": "C/C=C(C)/C=N/C.C=O",
   "reaction_energy": 26.6,
   "barrier": 66.3,
   "error": 0.7,
   "type": "loss of formaldehyde"
  },
  {
   "product": "C=C(/C=N/C)CC.C=O",
   "reaction_energy": 26.9,
   "barrier": 73.0,
   "error": 0.7,
   "type": "loss of formaldehyde"
  }
 ]
}
{
 "reactant": "C=CC(CC)SC#CC",
 "reactions_kcal_mol": [
  {
   "product": "CC/C=C/CC(C)=C=S",
   "reaction_energy": -12.7,
   "barrier": 21.4,
   "error": 0.6,
   "type": "[3,3] sigmatropic shift"
  },
  {
   "product": "CC/C=C\\CC(C)=C=S",
   "reaction_energy": -11.7,
   "barrier": 25.5,
   "error": 0.6,
   "type": "[3,3] sigmatropic shift"
  },
  {
   "product": "CC[C@H]1C[C@H]1C(C)=C=S",
   "reaction_energy": -7.2,
   "barrier": 55.1,
   "error": 0.6
  },
  {
   "product": "C=C1[C@@H](C)[C]S[C@H]1CC",
   "reaction_energy": 10.4,
   "barrier": 61.5,
   "error": 0.6
  },
  {
   "product": "C=C[C@H]1CC[C@@H](C)[C]S1",
   "reaction_energy": 13.1,
   "barrier": 72.2,
   "error": 0.7
  }
 ]
}
{
 "reactant": "C#CC1=CC(=O)C1(C)C",
 "reactions_kcal_mol": [
  {
   "product": "C=C=C=CC(=O)C(=C)C",
   "reaction_energy": 7.4,
   "barrier": 55.7,
   "error": 0.5
  },
  {
   "product": "C#C[C@]12CC(=O)[C@@]1(C)C2",
   "reaction_energy": 6.9,
   "barrier": 82.1,
   "error": 0.4
  },
  {
   "product": "C#CC(C=C=O)C(=C)C",
   "reaction_energy": 8.7,
   "barrier": 84.0,
   "error": 2.0
  },
  {
   "product": "C#C[C@]1(C)[C@@H]2C(=O)[C@@]21C",
   "reaction_energy": 24.6,
   "barrier": 87.9,
   "error": 0.4
  },
  {
   "product": "CC1(C)C=C=C1C=C=O",
   "reaction_energy": 65.8,
   "barrier": 93.5,
   "error": 2.0,
   "type": "[1,5] shift of a group"
  }
 ]
}
{
 "reactant": "C=C=C(C)OC=S",
 "reactions_kcal_mol": [
  {
   "product": "CC#CCSC=O",
   "reaction_energy": -14.8,
   "barrier": 30.4,
   "error": 0.5,
   "type": "[3,3] sigmatropic shift"
  },
  {
   "product": "C=C(C=S)C(C)=O",
   "reaction_energy": -28.9,
   "barrier": 35.1,
   "error": 0.6,
   "type": "[1,3] shift of a group"
  },
  {
   "product": "CC#CC.O=C=S",
   "reaction_energy": -29.2,
   "barrier": 40.2,
   "error": 0.5
  },
  {
   "product": "C#C[C@]1(C)O[C@@H]1S",
   "reaction_energy": 12.9,
   "barrier": 42.7,
   "error": 0.5
  },
  {
   "product": "C=C=C=C.O=CS",
   "reaction_energy": 20.1,
   "barrier": 50.2,
   "error": 0.5
  }
 ]
}
{
 "reactant": "CCC1(Br)CC(=O)C1",
 "reactions_kcal_mol": [
  {
   "product": "Br.CCC1=CC(=O)C1",
   "reaction_energy": 19.5,
   "barrier": 49.7,
   "error": 0.6,
   "type": "loss of hydrogen bromide"
  },
  {
   "product": "C=C(Br)CC.C=C=O",
   "reaction_energy": 25.4,
   "barrier": 51.3,
   "error": 0.6,
   "type": "retro-[2+2] cycloaddition"
  },
  {
   "product": "Br.CC=C1CC(=O)C1",
   "reaction_energy": 22.1,
   "barrier": 53.1,
   "error": 0.6,
   "type": "loss of hydrogen bromide"
  },
  {
   "product": "CC1(CBr)CC(=O)C1",
   "reaction_energy": -0.8,
   "barrier": 71.0,
   "error": 0.6
  },
  {
   "product": "CCC1(Br)C=C(O)C1",
   "reaction_energy": 11.7,
   "barrier": 79.5,
   "error": 0.6
  },
  {
   "product": "CCC(C)(Br)C=C=O",
   "reaction_energy": 0.4,
   "barrier": 80.9,
   "error": 0.6
  },
  {
   "product": "O[C@@]12CC[C@@](Br)(C1)C2",
   "reaction_energy": 2.5,
   "barrier": 84.5,
   "error": 0.6
  }
 ]
}
{
 "reactant": "NN=C=NC1C=C1",
 "reactions_kcal_mol": [
  {
   "product": "N#CN(N)C1C=C1",
   "reaction_energy": -8.9,
   "barrier": 28.1,
   "error": 0.5,
   "type": "[3,3] sigmatropic shift"
  },
  {
   "product": "N=N/C=N/C1C=C1",
   "reaction_energy": -0.6,
   "barrier": 62.9,
   "error": 0.5,
   "type": "[1,3] hydrogen shift"
  }
 ]
}
{
 "reactant": "C[C@@](N)(CF)[C@@](C)(N)CF",
 "reactions_kcal_mol": [
  {
   "product": "C[C@@](N)(CF)[C@@](C)([NH3+])[CH-]F",
   "reaction_energy": 62.5,
   "barrier": 65.6,
   "error": 0.7,
   "type": "[1,3] hydrogen shift"
  },
  {
   "product": "C=C(CF)C(C)(N)CF.N",
   "reaction_energy": 18.4,
   "barrier": 77.2,
   "error": 0.7,
   "type": "loss of ammonia"
  },
  {
   "product": "CC(=N)C(C)(N)CF.CF",
   "reaction_energy": 16.5,
   "barrier": 85.1,
   "error": 0.7,
   "type": "loss of fluoromethane"
  }
 ]
}